Calculated reaction path (gas phase, electronic energies; from a machine-learned potential, ±0.7 kcal/mol)

CC1=C=COC(F)=C(F)O1 → CC#C[C@H]1O[C@@]1(F)C(=O)F ([3,3] sigmatropic shift)

14
reactant, positions in Å
C 1.42 -1.75 -0.61
C 0.74 -0.50 -0.18
C 0.79 0.70 -0.75
C -0.11 1.64 -0.93
O -1.48 1.21 -0.86
C -1.73 0.92 0.43
F -2.74 1.62 0.94
C -1.03 0.12 1.24
F -1.36 0.02 2.52
O 0.03 -0.69 0.98
H 2.08 -2.11 0.19
H 0.69 -2.53 -0.81
H 2.02 -1.56 -1.50
H 0.00 2.70 -1.06

14
transition state, 13.4 kcal/mol above the reactant
C 1.60 -1.74 -0.56
C 0.84 -0.49 -0.43
C 0.70 0.70 -0.89
C -0.35 1.55 -0.77
O -1.66 1.01 -0.98
C -1.71 1.00 0.37
F -2.46 1.94 0.93
C -1.11 0.03 1.16
F -1.22 0.21 2.47
O -0.33 -0.87 0.75
H 2.09 -1.99 0.37
H 0.92 -2.55 -0.82
H 2.34 -1.63 -1.35
H -0.33 2.62 -0.66

14
product, -33.7 kcal/mol relative to the reactant
C 2.38 -1.40 -0.96
C 1.29 -0.45 -0.78
C 0.38 0.32 -0.64
C -0.70 1.25 -0.45
O -2.05 0.79 -0.78
C -1.78 1.04 0.54
F -2.39 2.11 1.07
C -1.77 -0.15 1.46
F -1.80 0.24 2.74
O -1.71 -1.29 1.14
H 2.95 -1.50 -0.04
H 1.99 -2.38 -1.23
H 3.05 -1.06 -1.74
H -0.53 2.28 -0.71

Bond lengths, start to saddle to product (Å; atoms in order): C2–O10 1.38, 1.71, 3.65; C4–C6 2.23, 1.85, 1.47